Calculated relative energies of isomers, kcal/mol (electronic energies, gas phase; best shapes found; machine-learned potential, ±0.6 kcal/mol)

CC1(C)NC(=O)CCP1  0.0
CC1(C)N=C(O)CCP1  8.3
CCPC(C)(C)N=C=O  12.4
CC1(C)NC(O)=CCP1  19.8
CC(C)(NC=O)P1CC1  21.4
CC(C)=PCCC(=N)O  23.7
CC(C)(N)PCC=C=O  37.2